Substituent effects on [R][SiH2]Cl with nitrone, computed (electronic energies, gas phase; relative to separate molecules; lowest routes found; ±0.6 kcal/mol)

R = fluoro: C=[N+](C)[O-].F[SiH2]Cl → C=NC.O[SiH](F)Cl

barrier, kcal/mol
C=[N+](C)[O-].F[SiH2]Cl → C=NC.O[SiH](F)Cl: 22.2
C=[N+](C)[O-].OCC[SiH2]Cl → C=NC.OCC[SiH](O)Cl: 29.6
C=[N+](C)[O-].CC[SiH2]Cl → C=NC.CC[SiH](O)Cl: 30.1
C=[N+](C)[O-].COC(=O)[SiH2]Cl → C=NC.COC(=O)[SiH](O)Cl: 30.5
C=[N+](C)[O-].Cl[SiH2]C1CO1 → C=NC.O[Si@H](Cl)[C@@H]1CO1: 31.4
C=[N+](C)[O-].CC(C)(C)[SiH2]Cl → C=NC.CC(C)(C)[SiH](O)Cl: 33.1